Computed reactions, easiest found (gas phase, electronic energies; products apart; closed-shell steps only)

reaction, reaction energy, barrier (kcal/mol)
C/C=C(\C)C(C(=O)Cl)=C(C)C>>C=C(C)/C(C(=O)Cl)=C(/C)CC,+1.8 ± 0.8,42.2 ± 0.8
CC/C(=C(/O)Cl)C1SS1>>CC/C(=C/SS)C(=O)Cl,-13.5 ± 0.6,20.4 ± 0.6
CC/C(=C(/O)Cl)C1SS1>>CC/C(=C\SS)C(=O)Cl,-17.0 ± 0.6,31.7 ± 0.7
CC/C(=C(/O)Cl)C1SS1>>CCC(=C=O)C1SS1.Cl,+13.6 ± 0.6,49.4 ± 0.6
CC/C(=C(/O)Cl)C1SS1>>CC/C(C(=S)S)=C(/O)Cl,-10.3 ± 0.6,54.2 ± 2.1
CC/C(=C(/O)Cl)C1SS1>>CCC(C(=O)Cl)C1SS1,-15.9 ± 0.6,61.0 ± 0.6
C/N=C(\C)C(S)C(C)C>>CN/C(C)=C(/S)C(C)C,+4.8 ± 0.6,61.0 ± 0.6
C/N=C(\C)C(S)C(C)C>>C/N=C(\C)C=S.CCC,+21.1 ± 0.6,75.7 ± 0.6